Calculated reactions, lowest barriers found (electronic energies, gas phase; reactants and products apart; closed-shell steps only)

CC(S)(Cl)CS.N=C(F)C1=CO1

| product | barrier (kcal/mol) | reaction energy (kcal/mol) | kind |
|---|---|---|---|
| CC(Cl)(CS)S/C=C(/O)C(=N)F | 17 ± 1 | -89 ± 1 |  |
| C[C@@](S)(Cl)CS[C@H]1[OH+][C-]1C(=N)F | 18 ± 1 | -18 ± 1 | addition |
| CC(S)(Cl)CS/C=C(/O)C(=N)F | 19 ± 1 | -88 ± 1 |  |

---

CSC(N)(P)OCCN

| product | barrier (kcal/mol) | reaction energy (kcal/mol) | kind |
|---|---|---|---|
| CS.NCCOC(N)=P | 43 ± 1 | 8 ± 1 | loss of methanethiol |
| CSC(=N)P.NCCO | 49 ± 1 | 6 ± 1 |  |
| CSC(=O)P.NCCN | 66 ± 1 | -3 ± 1 |  |
| C=CN.CSC(N)(O)P | 72 ± 1 | 10 ± 1 |  |

---

C/C(C(=O)S)=C1/NCC(C)O1

| product | barrier (kcal/mol) | reaction energy (kcal/mol) | kind |
|---|---|---|---|
| C/C(C1=NCC(C)O1)=C(/O)S | 9 ± 1 | 5 ± 1 | [1,5] hydrogen shift |
| C/C(C(O)=S)=C1/NCC(C)O1 | 30 ± 1 | 0 ± 1 | [1,3] hydrogen shift |
| C=CCNC(=O)C(C)C(=O)S | 56 ± 1 | 4 ± 1 |  |
| C=CCN/C(O)=C(/C)C(=O)S | 66 ± 1 | 16 ± 1 |  |
| CC(=C=NCC(C)O)C(=O)S | 93 ± 1 | 29 ± 1 |  |
| CC1=C(S)OCC(C)OC1=N | 93 ± 2 | 27 ± 1 | [1,5] shift of a group |

---

BNC(O)/C(Cl)=N/O

| product | barrier (kcal/mol) | reaction energy (kcal/mol) | kind |
|---|---|---|---|
| BNC(O)C#[N+][O-].Cl | 35 ± 1 | 29 ± 1 | loss of hydrogen chloride |
| O[BH2-]/[NH+]=C\C(Cl)=N\O | 40 ± 1 | 5 ± 1 | [1,3] shift of a group |
| BN[C@@H]1O[C@]1(Cl)NO | 52 ± 1 | 20 ± 1 |  |
| B/N=C\C(Cl)=N\O.O | 65 ± 1 | 19 ± 1 | loss of water |
| BN/C(O)=C(/Cl)NO | 75 ± 1 | 7 ± 1 | [1,3] hydrogen shift |
| BN/C=C(\Cl)N=O.O | 76 ± 1 | 20 ± 1 | loss of water |

---

C/C(Cl)=C/C(C)P

| product | barrier (kcal/mol) | reaction energy (kcal/mol) | kind |
|---|---|---|---|
| C[C@@H]1P[C@@H]1[C@@H](C)Cl | 67 ± 2 | -3 ± 1 |  |
| C=C=CC(C)P.Cl | 68 ± 1 | 33 ± 1 | loss of hydrogen chloride |
| CC1=CC(C)P1.Cl | 78 ± 1 | 15 ± 1 | loss of hydrogen chloride |

---

ON/C=C/C1=CC1

| product | barrier (kcal/mol) | reaction energy (kcal/mol) | kind |
|---|---|---|---|
| N=CC(O)C1=CC1 | 44 ± 2 | -32 ± 1 | [1,3] shift of a group |
| O/N=C/CC1=CC1 | 56 ± 1 | -8 ± 1 | [1,3] hydrogen shift |
| ON[C@@H]1C=C2C[C@H]21 | 67 ± 1 | 45 ± 1 | ring closure (ring of 4) |
| C1=C(CC2NO2)C1 | 72 ± 1 | 10 ± 1 |  |